Easiest reactions found, calculated (gas phase, electronic energies; products apart; closed-shell steps only)

C[C@]1(C=O)CC[C@@H](N)[C@H]1S

| product | barrier (eV) | reaction energy (eV) | kind |
|---|---|---|---|
| C[C@@]12CC[C@@H](N[C@H]1O)[C@H]2S | 1.53 ± 0.03 | -0.14 ± 0.03 |  |
| C[C@]12CC[C@@H](N)[C@H]1S[C@@H]2O | 2.02 ± 0.03 | 0.10 ± 0.03 |  |
| CC(C=O)(C=S)CCCN | 2.88 ± 0.03 | 0.85 ± 0.03 |  |
| C=C[C@@H](N)[C@@H](S)/C(C)=C\O | 2.89 ± 0.03 | 1.07 ± 0.03 |  |
| C[C@H](C=O)CC[C@@H](N)C=S | 3.12 ± 0.03 | 0.78 ± 0.03 |  |

CB1CO/C1=N/C#N

| product | barrier (eV) | reaction energy (eV) | kind |
|---|---|---|---|
| C[B-]1(C#[N+]C#N)CO1 | 0.98 ± 0.02 | 0.60 ± 0.02 | [1,2] shift of a group |
| C=BCO/C=N/C#N | 2.26 ± 0.02 | 1.01 ± 0.02 |  |

CC/C=C/C=N/S(C)=O

| product | barrier (eV) | reaction energy (eV) | kind |
|---|---|---|---|
| [CH2-][S+](O)/N=C/C=C/CC | 2.45 ± 0.03 | 1.67 ± 0.03 | [1,3] hydrogen shift |
| CCC1=CC1/N=S(/C)O | 3.74 ± 0.03 | 2.55 ± 0.03 |  |

C=CC(CC)(CC)CS

| product | barrier (eV) | reaction energy (eV) | kind |
|---|---|---|---|
| C=S.CC=C(CC)CC | 1.69 ± 0.03 | 1.04 ± 0.03 |  |
| CCC1(CC)CSC1C | 2.23 ± 0.09 | -0.29 ± 0.03 |  |
| CCC1(CC)CCSC1 | 2.56 ± 0.09 | -0.89 ± 0.03 |  |
| C=CC(CC)CC.C=S | 3.28 ± 0.03 | 1.17 ± 0.03 |  |
| CCC1(CS)[C@H](C)[C@H]1C | 3.43 ± 0.09 | 0.12 ± 0.03 |  |
| C=CCC(S)(CC)CC | 3.50 ± 0.09 | 0.02 ± 0.03 |  |
| C.C=CC1(CC)CSC1 | 4.05 ± 0.03 | 0.70 ± 0.03 | loss of methane |

COC(=O)/N=C/C=C/SC

| product | barrier (eV) | reaction energy (eV) | kind |
|---|---|---|---|
| C=O.CS/C=C/CN=C=O | 2.48 ± 0.03 | 0.99 ± 0.03 | loss of formaldehyde |
| COC(=O)NC=C=CSC | 2.97 ± 0.03 | 0.44 ± 0.03 | [1,3] hydrogen shift |
| C=O.CS/C=C/C=N\[C]O | 4.07 ± 0.03 | 3.00 ± 0.03 | loss of formaldehyde |

CC(C)(C)/C=C/C=N

| product | barrier (eV) | reaction energy (eV) | kind |
|---|---|---|---|
| CC(C)(C)C=C=CN | 3.04 ± 0.02 | 0.80 ± 0.02 | [1,3] hydrogen shift |
| CC1(C)CC1/C=C\N | 3.18 ± 0.02 | 0.46 ± 0.02 |  |
| C=CC(C)(C)C.[C-]#[NH+] | 4.17 ± 0.02 | 1.27 ± 0.02 |  |